Addition: 25 computed examples (gas phase, no zero-point energy; relative to separate molecules; closed-shell steps only)

(reaction energy, barrier; kcal/mol)
- C=C(C)C(=O)O.C=P → C=PC(C)(C)C(=O)O: -26.0 ± 0.6, 34.1 ± 0.6
- Br.C=C/C=C/c1ccc(N)cc1 → C=CCC(Br)c1ccc(N)cc1: -13.5 ± 0.8, 25.9 ± 0.9
- NC1=NCSC1.O=c1occ(CF)o1 → O=C1O[C@H](CF)[C@@H](NC2=NCSC2)O1: -24.0 ± 1.0, 58.9 ± 1.0
- C=C/C=C\NC(C)=O.C=CO → C=COC(C=C)CNC(C)=O: -9.4 ± 0.8, 60.3 ± 0.8
- C=CC.c1c[nH]cn1 → C=CCC1CN=CN1: -1.9 ± 0.6, 46.6 ± 0.6
- C=C/C=C/CCl.P → PCC/C=C/CCl: -21.3 ± 0.5, 47.6 ± 0.5
- C=C/C=C/C1CO1.Oc1ccccc1 → C(=C\C1CO1)/CCOc1ccccc1: -10.6 ± 0.6, 58.8 ± 0.6
- C=CC=C.NO → C=CC(C)[NH2+][O-]: 0.1 ± 0.4, 26.5 ± 0.4
- C=C/C=C/N(C)C.C=P → C=PC(C)/C=C/N(C)C: -23.3 ± 0.6, 35.4 ± 0.6
- C=C(C)CCl.CS → CC(CCl)CCS: -22.4 ± 0.5, 89.9 ± 0.5
- C/C=C/C(F)F.C=CO → C=C[C@H](C(F)F)[C@@H](C)O: -21.3 ± 0.6, 36.1 ± 0.6
- C=C/C=C/CC.P → C/C=C\C(P)CC: -21.3 ± 0.5, 34.1 ± 2.1
- C=C/C=C/C.Oc1ccccc1 → CC/C=C/COc1ccccc1: -9.8 ± 0.5, 65.7 ± 0.5
- C=C/C=C\CC#N.O=CO → N#CCC/C=C/CC(=O)O: -28.4 ± 0.7, 67.1 ± 0.7
- C=CC=C.Oc1ccccc1 → C=C/C=C/C1(O)C=CCC=C1: 11.3 ± 0.5, 60.8 ± 0.5
- C=C/C=C\F.CO → CC(/C=C\F)CO: -23.5 ± 0.5, 54.0 ± 2.1
- CC(=C=N)SS.O=C1CNSC1 → C[C@](C#N)(SS)[C@@]1(O)CNSC1: -38.0 ± 0.8, 15.4 ± 0.8
- C/C=C\OC(F)(F)F.[SiH4] → CCC([SiH3])OC(F)(F)F: -25.9 ± 0.6, 55.0 ± 0.7
- Br.C=C/C=C\CC → CC/C=C\C(C)Br: -19.6 ± 0.5, 25.0 ± 0.6
- C=C/C=C/CC=C.N → C=C/C=C/CC(C)N: -17.2 ± 0.6, 56.8 ± 0.6
- C/C=C/C=O.C=CN(C)C → C/C=C/C(=O)CCN(C)C: -22.8 ± 0.7, 43.4 ± 0.7
- C=C/C=C/c1ccco1.C=CN(C)C → C=C=C[C@H](c1ccco1)[C@@H](C)N(C)C: 0.1 ± 1.0, 48.4 ± 1.0
- C=C(C)C#CC.F → C=C(C)/C=C(\C)F: -23.6 ± 0.5, 50.3 ± 0.5
- C#N.C=C/C=C/[Si](C)(C)C → C=NCC=C=C[Si](C)(C)C: 10.0 ± 0.7, 55.2 ± 0.7
- C#CC(=C)C.CBC → C#CC(C)(C)B(C)C: -30.1 ± 0.6, 6.1 ± 0.6